Calculated barriers for different R in [R]C1=CC1 with methaniminium (addition) (electronic energies, gas phase; relative to the pair in contact; lowest routes found; ±0.6 kcal/mol)

R = trifluoromethyl: C=[NH2+].FC(F)(F)C1=CC1 → C[NH2+]C1(C(F)(F)F)C=C1

barrier, kcal/mol
C1=CC1.C=[NH2+] → C[NH2+]C1C=C1: 8
C=[NH2+].[SiH3]C1=CC1 → C[NH2+]C1([SiH3])C=C1: 9
C=[NH2+].FC(F)C1=CC1 → C[NH2+]C1(C(F)F)C=C1: 20
C=[NH2+].FC(F)(F)C1=CC1 → C[NH2+]C1(C(F)(F)F)C=C1: 20
C=[NH2+].O=C(O)C1=CC1 → C[NH2+]C1(C(=O)O)C=C1: 26